Computed reactions and their energies (gas phase, no zero-point energy; reactants and products apart; closed-shell steps only; machine-learned potential)

reaction, reaction energy (kJ/mol)
ClCC1CO1.O=CO >> O=COCC(O)CCl  -121 ± 2
ClCC1CO1.O=CO >> O[C@H]1OC[C@@H](CCl)O1  -98 ± 2
ClCC1CO1.O=CO >> OC(O)[C@H]1O[C@@H]1CCl  -20 ± 2
ClCC1CO1.O=CO >> O.O=CC1(CCl)CO1  34 ± 2
CCCOCONC >> C=N.CCCOCO  -67 ± 2
CCCOCONC >> C=O.CCC[NH+](C)[O-]  116 ± 2
CCCOCONC >> CCC(NC)OCO  -165 ± 2
c1ccc(C2CO2)cc1 >> O=CCc1ccccc1  -89 ± 2
c1ccc(C2CO2)cc1 >> CC(=O)c1ccccc1  -125 ± 2
c1ccc(C2CO2)cc1 >> c1ccc(C2[CH-][OH+]2)cc1  275 ± 2
c1ccc(C2CO2)cc1 >> O=C/C=C1/C=CC=CC1  18 ± 2
c1ccc(C2CO2)cc1 >> C1=CC2C=CC1=COC2  263 ± 2
c1ccc(C2CO2)cc1 >> C1=CC(=C2CO2)C=CC1  148 ± 2
c1ccc(C2CO2)cc1 >> C1=CC2(C=CC1)[C@H]1O[C@H]12  281 ± 2
c1ccc(C2CO2)cc1 >> C1=CC=CCC=1C1CO1  315 ± 2
C#CCC1CO1.CCO >> C#CCC(CO)OCC  -123 ± 2
C#CCC1CO1.CCO >> C=C(CC1CO1)OCC  -148 ± 2
C#CCC1CO1.CCO >> CCO/C=C/CC1CO1  -132 ± 2
C#CCC1CO1.CCO >> C=C(CCO)CC1CO1  -152 ± 2
C#CC1CO1.O=[O+][O-] >> C1=C(C2CO2)OOO1  -265 ± 2
C#CC1CO1.O=[O+][O-] >> C#CC1(OOO)CO1  -197 ± 2
C#CC1CO1.O=[O+][O-] >> C#C[C@H]1O[C@@H]1OOO  -204 ± 2
BO.CC1CO1 >> CCCOBO  -316 ± 2
BO.CC1CO1 >> CC(C)OBO  -327 ± 2
BO.CC1CO1 >> CBO.CC=O  -144 ± 2
BO.CC1CO1 >> C[C@H]1O[C@@H]1BO.[H][H]  -7 ± 2
BO.CC1CO1 >> C=CC.OBO  -258 ± 2
BO.CC1CO1 >> CCOCBO  -147 ± 2
BO.CC1CO1 >> OBCC1CO1.[H][H]  5 ± 2
BO.CC1CO1 >> COC(C)BO  -124 ± 2
BO.CC1CO1 >> BOC(C)CO  -114 ± 2
BO.CC1CO1 >> BOCC(C)O  -115 ± 2
BO.CC1CO1 >> [OH2+][BH2-]CC1CO1  53 ± 2
BO.CC1CO1 >> CC1([BH2-][OH2+])CO1  45 ± 2
CO.FCC1CO1 >> COC(CO)CF  -123 ± 2
C=C(SC)C1(CSC)NCO1 >> C=C(SC)C(=N)CSC.C=O  9 ± 3
C=C(SC)C1(CSC)NCO1 >> C=C(SC)C(=O)CSC.C=N  -5 ± 3
Cl.FC(F)(F)c1ccc(C2CO2)cc1 >> OC(CCl)c1ccc(C(F)(F)F)cc1  -129 ± 4
Cl.FC(F)(F)c1ccc(C2CO2)cc1 >> FC(F)(F)[C@@H]1C=C[C@](Cl)([C@H]2CO2)C=C1  67 ± 4
Cl.FC(F)(F)c1ccc(C2CO2)cc1 >> FC(F)(F)C1=CC[C@](Cl)([C@@H]2CO2)C=C1  66 ± 4
Cl.FC(F)(F)c1ccc(C2CO2)cc1 >> FC(F)(F)C1=CC[C@](Cl)([C@H]2CO2)C=C1  68 ± 4
Cl.FC(F)(F)c1ccc(C2CO2)cc1 >> FC(F)(F)[C@H]1C=CC([C@H]2CO2)=C[C@@H]1Cl  65 ± 4
Cl.FC(F)(F)c1ccc(C2CO2)cc1 >> FC(F)(F)C1=CC=C([C@H]2CO2)[C@@H](Cl)C1  50 ± 4
Cl.FC(F)(F)c1ccc(C2CO2)cc1 >> FC(F)(F)C1=CC=C([C@H]2CO2)[C@H](Cl)C1  55 ± 4
Cl.FC(F)(F)c1ccc(C2CO2)cc1 >> FC(F)(F)[C@]1(Cl)C=CC([C@H]2CO2)=CC1  70 ± 4
CCO/C(CC)=C(/N)CC >> C=C.CCC(=O)C(N)CC  26 ± 3
OC1(CBr)OC1=S >> O=C(S)C(=O)CBr  -112 ± 2
BC.BrC1CO1 >> B[C@H]1O[C@@H]1Br.C  -14 ± 2